Lowest calculated barriers found (electronic energies, gas phase; reactants and products apart; closed-shell steps only; machine-learned potential)

reaction, barrier, reaction energy (eV)
CON(C)C(C)N=C=CNN >> C/C=N/C=C\NN.C=NOC  1.65 ± 0.03  -0.25 ± 0.03
CON(C)C(C)N=C=CNN >> C/N=C(/C)N=C=CNN.CO  2.62 ± 0.03  -0.92 ± 0.03
CON(C)C(C)N=C=CNN >> C/N=C(\C)N=C=CNN.CO  2.79 ± 0.03  -0.88 ± 0.03
CON(C)C(C)N=C=CNN >> CON(C)C(C)N=C=[C-]N[NH3+]  3.19 ± 0.03  2.62 ± 0.03
O=C1[NH+]=CC=C[BH-]1P >> OC1=[N+]=CC=C[BH-]1P  1.56 ± 0.03  0.24 ± 0.02
O=C1[NH+]=CC=C[BH-]1P >> O=C1[NH+]=CCC2P[BH-]12  1.81 ± 0.02  0.48 ± 0.02
O=C1[NH+]=CC=C[BH-]1P >> O=C=[N+]1CC=C[BH-]1P  3.51 ± 0.02  0.21 ± 0.02
CC(=O)C1=NNOC1C >> CC(=O)C(N=N)C(C)=O  1.87 ± 0.03  -0.80 ± 0.03
CC(=O)C1=NNOC1C >> CC(=O)C(C)(C=O)N=N  2.14 ± 0.03  -0.56 ± 0.03
CC(=O)C1=NNOC1C >> CC(=O)/C(N=N)=C(\C)O  2.55 ± 0.03  -1.12 ± 0.03
CC(=O)C1=NNOC1C >> C.CC(=O)c1conn1  2.95 ± 0.03  -0.39 ± 0.03
C/C(O)=C/N=O.N/C=C(/Cl)ON >> CC(=O)/C=[N+](/[O-])[C@H](N)[C@H](Cl)ON  0.66 ± 0.04  -1.25 ± 0.04
C/C(O)=C/N=O.N/C=C(/Cl)ON >> C=C(O)/C=N/O.N=CC(Cl)ON  1.59 ± 0.04  -0.40 ± 0.04
CCC(=O)OCC(C)=O >> CCC1(O)OC=C(C)O1  2.08 ± 0.02  0.69 ± 0.02
CCC(=O)OCC(C)=O >> C/C=C1\OCC(C)(O)O1  2.42 ± 0.02  0.88 ± 0.02
CCC(=O)OCC(C)=O >> C=C1COC(O)(CC)O1  2.50 ± 0.02  0.77 ± 0.02
CCC(=O)OCC(C)=O >> CCC(=O)O/C=C(\C)O  3.04 ± 0.02  0.53 ± 0.02
CCC(=O)OCC(C)=O >> C/C=C(/O)OCC(C)=O  3.41 ± 0.02  1.31 ± 0.02
CCC(=O)OCC(C)=O >> CC(=O)CO.CC=C=O  3.55 ± 0.02  1.68 ± 0.02
CCC(=O)OCC(C)=O >> C[C@H]1C(=O)OC[C@@]1(C)O  3.64 ± 0.02  -0.18 ± 0.02
CCC(=O)OCC(C)=O >> CC(=O)C=O.CC[C]O  4.43 ± 0.02  3.69 ± 0.02
CC1(CS)NN1.FC(S)C(=S)Cl >> CC1(CS)N[NH+]1C([S-])(Cl)C(F)S  0.34 ± 0.04  -0.09 ± 0.04
CC1(CS)NN1.FC(S)C(=S)Cl >> CC1(CSS[C@H](Cl)[C@H](F)S)NN1  1.92 ± 0.04  -1.07 ± 0.04
C/C=N/C(=O)O.OCN1CC1Cl >> C/C=N/C(O)(O)OCN1CC1Cl  1.70 ± 0.04  0.10 ± 0.04
C/C=N/C(=O)O.OCN1CC1Cl >> C[C@H](N=C(O)O)[C@@]1(Cl)CN1CO  1.92 ± 0.04  -0.65 ± 0.04
C/C=N/C(=O)O.OCN1CC1Cl >> C[C@H](N=C(O)O)[C@@H]1[C@@H](Cl)N1CO  2.00 ± 0.04  -0.56 ± 0.04
BNC(C)(O)S >> C/C(O)=[NH+]/[BH2-]S  0.93 ± 0.02  -0.58 ± 0.02
BNC(C)(O)S >> BNC(C)=O.S  1.57 ± 0.02  0.01 ± 0.02
BNC(C)(O)S >> BNC(C)=S.O  1.67 ± 0.02  0.14 ± 0.02
BNC(C)(O)S >> BN=C(C)O.S  1.93 ± 0.02  1.03 ± 0.02
BNC(C)(O)S >> B[NH2+]C(C)(O)[S-]  2.35 ± 0.02  2.27 ± 0.02